Calculated reaction energies (gas phase, electronic energies; relative to separate molecules; products apart, ions in contact)

reaction, reaction energy (kcal/mol)
CS(=O)C[Br+]C(C)(C)C >> CC(C)(C)Br.C[S+]1CO1  -7.4 ± 0.6
CS(=O)C[Br+]C(C)(C)C >> [CH2-][S+](O)C[Br+]C(C)(C)C  22.9 ± 0.7
C/C(=C\C1(N)CO1)OC=O >> C/C(=C\C(=N)CO)OC=O  -15.2 ± 0.7
C/C(=C\C1(N)CO1)OC=O >> CC(=C=C(N)CO)OC=O  1.4 ± 0.7
CC(=N)SN.COCC(=S)S >> COCC(=S)SNC(C)SN  -4.3 ± 0.8
CC(=N)SN.COCC(=S)S >> CO/C=C(\S)SNC(C)SN  3.1 ± 0.8
C=C(/C=C(/C)O)OC >> CO/C(C)=C/C(C)=O  -7.8 ± 0.3
C=C(/C=C(/C)O)OC >> C=C=CC(C)=O.CO  28.2 ± 0.3
C=C(/C=C(/C)O)OC >> COC1=CC(C)(O)C1  15.9 ± 0.3
C=C(/C=C(/C)O)OC >> C=C=CC(C)O.C=O  39.7 ± 0.3
C=C(/C=C(/C)O)OC >> C=C=CC(=C)OC.O  36.1 ± 0.3
C=C(/C=C(/C)O)OC >> C#C/C=C(/C)O.CO  34.8 ± 0.3
CCC#CSC#CN >> CC/C=C1\SC1=C=N  -12.2 ± 0.6
CCC#CSC#CN >> CC=C=C=[S+]/[C-]=C/N  30.4 ± 0.6
CCC#CSC#CN >> CCC1=[C-][S+]=C=C1N  17.6 ± 0.6
CCC#CSC#CN >> CCC#CS[C]C=N  23.3 ± 0.6
CP1C[C@@]12OC[C@@]2(F)Cl >> C=C1OCC1(F)P(C)Cl  -20.9 ± 0.6
CP1C[C@@]12OC[C@@]2(F)Cl >> C=PC[C@@H]1OC[C@@]1(F)Cl  3.1 ± 0.6
CP1C[C@@]12OC[C@@]2(F)Cl >> C/P=C1/COCC1(F)Cl  -14.9 ± 0.6
CP1C[C@@]12OC[C@@]2(F)Cl >> C=C1P(C)OCC1(F)Cl  -37.2 ± 0.6
CP1C[C@@]12OC[C@@]2(F)Cl >> CP1CC12OC=C2Cl.F  20.7 ± 0.6
CP1C[C@@]12OC[C@@]2(F)Cl >> CP1=CC=1C(F)(Cl)CO  3.6 ± 0.6
CC(C)CN=C=S.FB(F)F >> CC(C)C/N=C(\F)SB(F)F  28.5 ± 0.8
CC(C)CN=C=S.FB(F)F >> CC(C)(C)F.N#CSB(F)F  40.1 ± 0.8
CC(C)CN=C=S.FB(F)F >> CC(CN=C=S)CB(F)F.F  31.5 ± 0.8
C#CCN=C=S.Oc1ccccc1 >> O[C@]12C=C[C@H](C=C1)C=C2CN=C=S  -7.0 ± 0.9
ClC#CC1=CCO1 >> C=CC(=O)C#CCl  -25.8 ± 0.5
ClC#CC1=CCO1 >> ClC#C[C-]1CC=[O+]1  40.6 ± 2.1
ClC#CC1=CCO1 >> ClC=C=C1C=CO1  -0.8 ± 0.5
C=COC.Fc1ccc(CN=C=S)cc1 >> COC(C)C(=S)/N=C/c1ccc(F)cc1  -14.8 ± 1.1
CN1OCC(=C=O)C2CC=C21 >> C=CC1=CC(=C=O)CON1C  -13.9 ± 0.8
CN1OCC(=C=O)C2CC=C21 >> C/N=C1/CCC1C(=C=O)C=O  -50.0 ± 0.8
CN1OCC(=C=O)C2CC=C21 >> C/N=C1/[C@@H]2C[C@H]1OCC2=C=O  -32.5 ± 0.8
CN1OCC(=C=O)C2CC=C21 >> C/N=C1\CCC1C(=C=O)C=O  -51.6 ± 0.8
C=C1[SiH2]N1C(=O)OCC >> C=C1N=C(OCC)O[SiH2]1  -33.8 ± 0.6
C=C1[SiH2]N1C(=O)OCC >> C=C(N=C=O)[SiH2]OCC  -36.1 ± 0.6
C=C1[SiH2]N1C(=O)OCC >> C=C1[SiH-]/[N+]1=C(\O)OCC  32.9 ± 0.7
C=C1[SiH2]N1C(=O)OCC >> C=C.C=C1[SiH2]N1C(=O)O  18.0 ± 0.6